Computed reactions and their energies (electronic energies, gas phase; reactants and products apart; closed-shell steps only; ±2 kJ/mol)

C=C(S)/C=N/S.N#CCCBr
  N=C(CCBr)CC(=S)/C=N/S   ΔE = -41 kJ/mol
  SC1=CN(S)C(CCBr)=NC1   ΔE = -72 kJ/mol
  S=C(/C=N/S)C/N=C/CCBr   ΔE = -2 kJ/mol

---

O=C1CP[C@H]2C[C@@H]12
  C=C1CPCC1=O   ΔE = -26 kJ/mol
  CC1C=PCC1=O   ΔE = -30 kJ/mol

---

C=CP(C)C(C)CN
  C/C=P/C.C=CCN   ΔE = 110 kJ/mol
  CC1CNCCP1C   ΔE = -69 kJ/mol
  C[C@H]1CN[C@@H](C)P1C   ΔE = -63 kJ/mol
  CP1CCCC1CN   ΔE = -79 kJ/mol
  C=CP(C)CC.C=N   ΔE = 89 kJ/mol

---

CN/C=N/SCCS
  CNC1NSCCS1   ΔE = -17 kJ/mol
  C=S.CN/C=N/SC   ΔE = 118 kJ/mol